Hydrogen shift, carried by another molecule, calculated barrier (electronic energies, gas phase; relative to separate molecules)

barrier in kcal/mol
CNC.O=C(O)C1CO1 | CNC.OC(O)=C1CO1 | 45.9 ± 0.6
NC(=O)C1CO1.Oc1ccccc1 | NC(=O)C1CO1.O=C1C=CC=CC1 | 40.0 ± 0.9
C#[N+][O-].OB(O)C1CO1 | OB(O)C1CO1.[C-]#[N+]O | 41.3 ± 0.7
Cc1nc(=O)os1.O=c1[nH]c(Br)no1 | Cc1nc(=O)os1.Oc1nc(Br)no1 | 23.2 ± 1.0
C#[N+][O-].O=CC1CO1 | O=CC1CO1.[C-]#[N+]O | 43.1 ± 0.6
C#[N+][O-].C1CO1 | C1CO1.[C-]#[N+]O | 37.7 ± 0.4